Computed activation energies (gas phase, electronic energies; relative to separate molecules; closed-shell steps only; machine-learned potential)

Reactions of C[C@H]1C[C@](C)(O)N1Cl
* CC(=O)CC(C)NCl, Ea = 173 ± 2 kJ/mol
* C[C@H](Cl)N1C[C@]1(C)O, Ea = 188 ± 3 kJ/mol
* CC1=NC(C)(O)C1.Cl, Ea = 232 ± 2 kJ/mol
* C=C(O)CC(C)NCl, Ea = 248 ± 2 kJ/mol
* C/C=N/Cl.C=C(C)O, Ea = 275 ± 2 kJ/mol
* CC1=CC(C)N1Cl.O, Ea = 276 ± 2 kJ/mol


Reactions of C=CN(O)/C=C(/C)O
* C=C/N=C/C(C)=O.O, Ea = 85 ± 2 kJ/mol
* C/C=[N+](O)/C=C(/C)[O-], Ea = 143 ± 2 kJ/mol


Reactions of C=NNCN.CC(=O)N1NO1
* CC(O)(C/N=N/CN)N1NO1, Ea = 80 ± 3 kJ/mol
* C=NNCNC(C)=O.N1NO1, Ea = 156 ± 3 kJ/mol


Reactions of BrC#CCC1=CC=CCS1
* C=C/C=C\C(=S)CC#CBr, Ea = 134 ± 3 kJ/mol
* BrC1=C2C[C@]23C=C[C@H]1CS3, Ea = 182 ± 3 kJ/mol
* BrC#CCC1C=CC=CS1, Ea = 209 ± 3 kJ/mol
* BrC#CCC1=[S+][CH-]C=CC1, Ea = 225 ± 3 kJ/mol
* BrC1=CC=C2SCC=CC12, Ea = 261 ± 3 kJ/mol
* BrC#C/C=C1\C=CCCS1, Ea = 282 ± 3 kJ/mol


Reactions of C[C@H]1CN=NS[C@@]1(O)S
* CC(C/N=N\S)C(O)=S, Ea = 152 ± 3 kJ/mol
* CC(CNN=S)C(=O)S, Ea = 165 ± 3 kJ/mol
* CC1CN=NSC1=S.O, Ea = 171 ± 3 kJ/mol
* CC1CNN=S2SC12O, Ea = 177 ± 3 kJ/mol
* CC1CN=NSC1=O.S, Ea = 180 ± 3 kJ/mol
* CC(C/N=N\S)C(=O)S, Ea = 181 ± 3 kJ/mol
* CCC/N=N\SC(O)=S, Ea = 316 ± 3 kJ/mol


Reactions of CSC[C@](C)(N)[C@H](C)O
* C=CC(C)(N)CSC.O, Ea = 307 ± 3 kJ/mol
* C.CSCC(C)(N)C=O, Ea = 379 ± 3 kJ/mol
* CC=O.CSCC(C)N, Ea = 394 ± 3 kJ/mol


Reactions of B[C@H](C)[C@@H](O)CCF
* CC[C@H](O)[C@@H](C)BF, Ea = 168 ± 2 kJ/mol
* BCCC(O)CCF, Ea = 173 ± 2 kJ/mol
* B/C(C)=C\CCF.O, Ea = 229 ± 2 kJ/mol
* B[C@H](C)[C@@H](O)C=C.F, Ea = 279 ± 2 kJ/mol
* BCC.O=CCCF, Ea = 373 ± 2 kJ/mol
* BC(C)C=O.CCF, Ea = 394 ± 2 kJ/mol


Reactions of CSN/C(C)=C(/O)N=N
* CSN/C(C)=C(/[O-])N=[NH2+], Ea = 199 ± 3 kJ/mol
* CSN/N=C(/O)C(C)=N, Ea = 227 ± 9 kJ/mol


Reactions of CNC(=C(C)C)C(C)S
* CN[C@]1(C(C)C)S[C@H]1C, Ea = 142 ± 3 kJ/mol
* CN[C@]1(C(C)C)S[C@@H]1C, Ea = 151 ± 3 kJ/mol
* C=C(C)/C(=C/C)NC.S, Ea = 250 ± 3 kJ/mol
* C=CC(NC)=C(C)C.S, Ea = 276 ± 9 kJ/mol
* CC=S.CNC=C(C)C, Ea = 313 ± 3 kJ/mol
* CNC(CCS)=C(C)C, Ea = 345 ± 3 kJ/mol


Reactions of CC(CCCl)O[SiH3]
* C=CC(C)O[SiH3].Cl, Ea = 269 ± 2 kJ/mol
* C/C=C/CCl.O[SiH3], Ea = 279 ± 2 kJ/mol
* C=CCCCl.O[SiH3], Ea = 279 ± 2 kJ/mol
* C/C=C\CCl.O[SiH3], Ea = 292 ± 2 kJ/mol
* CC(=O)CCCl.[SiH4], Ea = 319 ± 2 kJ/mol
* Cl.[SiH3]OC1CCC1, Ea = 378 ± 2 kJ/mol


Reactions of OCC[C@]1(F)[C@@H](Cl)N1NS
* OCCC(F)(CCl)/N=N/S, Ea = 152 ± 9 kJ/mol
* OCCC1(F)C(Cl)[NH+]1N[S-], Ea = 165 ± 3 kJ/mol
* C=C[C@]1(F)[C@@H](Cl)N1NS.O, Ea = 280 ± 3 kJ/mol


Reactions of NC[C@H]1C[SiH2]C[C@H]1CF
* C=C1C[SiH2]CC1CN.F, Ea = 252 ± 3 kJ/mol